Loss of water: 6 computed examples (electronic energies, gas phase; products apart; closed-shell steps only)

(reaction energy, barrier; kcal/mol)
- CO[C@H](O)[C@H](O)CO → CO/C=C(\O)CO.O: 18.4 ± 0.3, 72.2 ± 0.3
- C[C@@H](O)[C@H](C)O → CC(C)C=O.O: 5.6 ± 0.2, 74.4 ± 0.2
- C[C@H](O)[C@@H](O)C1CC1 → C/C=C(/O)C1CC1.O: 11.9 ± 0.3, 77.5 ± 0.3
- CC(C)[C@H](O)[C@H](C)O → C/C(O)=C\C(C)C.O: 10.6 ± 0.3, 80.0 ± 0.3
- OCCC(O)C(O)O → O.OCCC=C(O)O: 8.6 ± 0.3, 84.0 ± 0.3
- C/C=C(/N=C/CO)N1CCC1 → C=C=N/C(=C/C)N1CCC1.O: 20.5 ± 0.8, 85.9 ± 0.8